Calculated barriers for different R in [R]C=CC=O with 1,3-butadiene ([4+2] cycloaddition) (electronic energies, gas phase; relative to separate molecules; lowest routes found; machine-learned potential)

R = oxiranyl: C=CC=C.O=C/C=C/C1CO1 → O=C[C@@H]1CC=CC[C@H]1[C@@H]1CO1

barrier, eV
C=CC=C.O=C/C=C/S → O=C[C@@H]1CC=CC[C@H]1S: 0.86 ± 0.03
C=CC=C.O=C/C=C/C1CO1 → O=C[C@@H]1CC=CC[C@H]1[C@@H]1CO1: 0.82 ± 0.02
C=CC=C.C[Si](C)(C)/C=C/C=O → C[Si](C)(C)[C@@H]1CC=CC[C@H]1C=O: 0.78 ± 0.04
C=CC=C.C=CC=O → O=CC1CC=CCC1: 0.74 ± 0.01
C=CC=C.CO/C=C/C=O → CO[C@@H]1CC=CC[C@H]1C=O: 1.02 ± 0.02
C=CC=C.CC(=O)O/C=C/C=O → CC(=O)O[C@@H]1CC=CC[C@H]1C=O: 1.13 ± 0.02
C=CC=C.O=C/C=C/Br → O=C[C@@H]1CC=CC[C@H]1Br: 0.74 ± 0.03
C=CC=C.O=C/C=C/Cl → O=C[C@@H]1CC=CC[C@H]1Cl: 0.77 ± 0.03
C=CC=C.CC(=O)N/C=C/C=O → CC(=O)N[C@@H]1CC=CC[C@H]1C=O: 0.96 ± 0.04